Calculated reaction energies (electronic energies, gas phase; reactants and products apart; closed-shell steps only; from a machine-learned potential, ±0.6 kcal/mol)

{
 "reactant": "C=C=C(Br)[C@@]1(C)C2=CCC[C@H]21",
 "reactions_kcal_mol": [
  {
   "product": "C=C1C(Br)=C(C)C2=CCCC12",
   "reaction_energy": -78.1,
   "type": "[3,3] sigmatropic shift"
  },
  {
   "product": "C=C/C(Br)=C(/C)C1=CCC=C1",
   "reaction_energy": -62.4
  },
  {
   "product": "C#C/C(Br)=C(/C)C1=CCCC1",
   "reaction_energy": -43.2
  }
 ]
}

{
 "reactant": "C[BH2-]/[NH+]=C/C(=O)O",
 "reactions_kcal_mol": [
  {
   "product": "CBNCC(=O)O",
   "reaction_energy": -38.4,
   "type": "[1,3] hydrogen shift"
  },
  {
   "product": "C[BH-]1[NH2+]C1C(=O)O",
   "reaction_energy": -18.6
  },
  {
   "product": "C[BH2-][NH+]=C=C(O)O",
   "reaction_energy": 47.5,
   "type": "[1,3] hydrogen shift"
  }
 ]
}

{
 "reactant": "C=c1[nH]c(S)c(C)/c1=C\\C",
 "reactions_kcal_mol": [
  {
   "product": "C=C1[NH2+]C([S-])=C(C)/C1=C\\C",
   "reaction_energy": 17.7,
   "type": "[1,3] hydrogen shift"
  },
  {
   "product": "C=C1NC(=S)C(C)/C1=C\\C",
   "reaction_energy": -15.2
  },
  {
   "product": "C/C=C1/C(C)=NC(S)=C1C",
   "reaction_energy": -8.0
  },
  {
   "product": "C=C1N=C(S)C(C)=C1CC",
   "reaction_energy": -10.2,
   "type": "[1,5] hydrogen shift"
  }
 ]
}

{
 "reactant": "C[C@@H](CF)[C@H](O)NO",
 "reactions_kcal_mol": [
  {
   "product": "CC(C=O)CF.NO",
   "reaction_energy": 17.6
  },
  {
   "product": "C=C(C)C(O)NO.F",
   "reaction_energy": 11.7,
   "type": "loss of hydrogen fluoride"
  },
  {
   "product": "CC(CF)C(=N)O.O",
   "reaction_energy": -35.7,
   "type": "loss of water"
  },
  {
   "product": "CCCF.O=CNO",
   "reaction_energy": 6.6
  }
 ]
}

{
 "reactant": "CSC1(O)C/C1=C(/C)Cl",
 "reactions_kcal_mol": [
  {
   "product": "CSC(=O)C/C=C(/C)Cl",
   "reaction_energy": -39.0
  },
  {
   "product": "C/C(Cl)=C1/CC1=O.CS",
   "reaction_energy": 23.4,
   "type": "loss of methanethiol"
  },
  {
   "product": "C=S.CC(Cl)C1=C(O)C1",
   "reaction_energy": 42.1
  }
 ]
}

{
 "reactant": "CN1O[C@@H]2O[C@@H]2[C@H]1N",
 "reactions_kcal_mol": [
  {
   "product": "C/N=C/N.O=CC=O",
   "reaction_energy": -30.8
  },
  {
   "product": "CN1[C@H](N)[C@@H]1OC=O",
   "reaction_energy": -39.0
  },
  {
   "product": "CN1OCC(=O)C1N",
   "reaction_energy": -18.0
  },
  {
   "product": "CNO[C@@H]1O[C@@H]1C=N",
   "reaction_energy": 11.9
  },
  {
   "product": "CN([O-])C(=[NH2+])CC=O",
   "reaction_energy": -18.3
  }
 ]
}

{
 "reactant": "CC[C@@H](CO[C@H](C)O)SC",
 "reactions_kcal_mol": [
  {
   "product": "CC=O.CCC(CO)SC",
   "reaction_energy": 12.3,
   "type": "loss of acetaldehyde"
  },
  {
   "product": "C=CO.CCC(CO)SC",
   "reaction_energy": 21.5
  },
  {
   "product": "C.CCC(COC=O)SC",
   "reaction_energy": -1.6,
   "type": "loss of methane"
  }
 ]
}

{
 "reactant": "C=C1C[Si]1(C)N.CC/N=C(/C)O",
 "reactions_kcal_mol": [
  {
   "product": "C=C(O)N(CC)C[C@@H]1C[Si@]1(C)N",
   "reaction_energy": -11.8,
   "type": "addition"
  },
  {
   "product": "C/C=N\\[C@@](C)(O)C[C@H]1C[Si@@]1(C)N",
   "reaction_energy": -20.8,
   "type": "addition"
  }
 ]
}